Calculated barriers (electronic energies, gas phase; relative to separate molecules)

reaction, barrier (kcal/mol)
C=C1CC1(C)Cl.C=C=C/C=C\C>>C=C1C=C[C@H](C)[C@@]2(C1)C[C@]2(C)Cl,22.5 ± 0.8
C=C1CC1(C)Cl.C=C=C/C=C\C>>C=C1C[C@]2(C[C@]2(C)Cl)[C@@H]1/C=C\C,31.2 ± 2.2